Calculated relative energies of isomers, kcal/mol (gas phase, no zero-point energy; best shapes found; from a machine-learned potential, ±0.6 kcal/mol)

| isomer | energy |
|---|---|
| CC1(N)C=CON=C1 | 0.0 |
| C[C@]12C=NOC[C@H]1N2 | 13.8 |
| C[C@]12C=CON[C@H]1N2 | 23.6 |

| isomer | energy |
|---|---|
| C=NCCC1C=NCO1 | 0.0 |
| C=NCCC(=O)CN=C | 3.9 |
| C=NC/C=C1/CNCO1 | 6.3 |
| C=N/C=C(/O)CCN=C | 10.0 |
| C=NCOC(=C)CN=C | 22.1 |

| isomer | energy |
|---|---|
| CCC(F)(CN=O)OC | 0.0 |
| CCC(F)(COC)N=O | 7.5 |
| CCC(CF)(N=O)OC | 9.1 |

| isomer | energy |
|---|---|
| C=NC(F)OC | 0.0 |
| CON1CC1F | 49.2 |
| COC1CN1F | 58.3 |